Lowest calculated barriers found (gas phase, electronic energies; reactants and products apart; closed-shell steps only)

product, barrier, reaction energy (kJ/mol)

Start: C=NC(S)C1=CCO[SiH2]1
C=[NH+]C([S-])C1=CCO[SiH2]1	133 ± 3	91 ± 3  ([1,3] hydrogen shift)
C=N[C@@H]1S[C@]12CCO[SiH2]2	230 ± 3	-6 ± 3
C=[N+](S)[CH-]C1=CCO[SiH2]1	235 ± 9	160 ± 3  ([1,2] shift of a group)
CN1[C@@H](S)[C@@]12C=CO[SiH2]2	310 ± 3	65 ± 3
C1=C[SiH2]OC1.C=NC=S	324 ± 3	83 ± 3

Start: C=C(N)/C(F)=C\Cl
NC1=C(F)C(Cl)C1	188 ± 2	5 ± 2  (ring closure (ring of 4))
CC(=N)/C(F)=C\Cl	266 ± 2	-16 ± 2  ([1,3] hydrogen shift)
[CH-]=C([NH3+])/C(F)=C\Cl	296 ± 2	269 ± 2  ([1,3] hydrogen shift)
C=C(N)C#CCl.F	340 ± 2	120 ± 2  (loss of hydrogen fluoride)

Start: CC1C[SiH2]N1C
C=CC.CN=[SiH2]	248 ± 2	205 ± 2  (retro-[2+2] cycloaddition)
C=NC(C)C[SiH3]	285 ± 2	69 ± 2

Start: COCC(=O)/C=C\C(O)C(=O)OC
CO.COCC(=O)/C=C\C=O.[C-]#[O+]	252 ± 2	136 ± 2
C=CC(=O)COC.COC(=O)C=O	421 ± 2	91 ± 2

Start: CC(=O)OC(O)/C=C/C(=O)c1ccncc1
CC(=O)O.O=C/C=C/C(=O)c1ccncc1	99 ± 5	50 ± 5  (loss of acetic acid)

Start: CC1(Cl)SCC(=S)N1S
C=C1SCC(=S)N1S.Cl	124 ± 3	61 ± 3  (loss of hydrogen chloride)
CC1(Cl)N=C(SS)CS1	170 ± 3	-33 ± 3  ([1,3] shift of a group)
CC1=NC(=S)CS1.SCl	217 ± 3	50 ± 3
C=C(Cl)SC/C(S)=N/S	245 ± 3	100 ± 3
S=C1CSC(CCl)N1S	279 ± 3	8 ± 3

Start: C/C=C(/Cl)N=O.O=C=C1OCP1
C/C=C(/Cl)NOC(=O)C1=PCO1	53 ± 4	-229 ± 4  (addition)
CC(/C(Cl)=N\O)P1COC1=C=O	105 ± 9	-176 ± 4  (addition)

Start: O=C([SiH3])/C=C/C(O)CO
O=C1[SiH2][C@@H]1C[C@H](O)CO	223 ± 3	84 ± 3
O=C1[SiH2][C@@H]1C[C@@H](O)CO	227 ± 3	84 ± 3
OCC(O)/C=C/C(O)=[SiH2]	228 ± 3	96 ± 3  ([1,3] hydrogen shift)
O/C([SiH3])=C\C1[C@@H](O)[C@@H]1O	252 ± 3	60 ± 3
C=C(O)/C=C/C(=O)[SiH3].O	301 ± 3	21 ± 3  (loss of water)
O.O=C([SiH3])/C=C/C=C/O	321 ± 3	20 ± 3  (loss of water)
O=C([SiH3])[C@@H]1C[C@H](O)CO1	341 ± 3	-27 ± 3
O.O=C([SiH3])C=C=CCO	341 ± 3	99 ± 3  (loss of water)
C=O.O=C([SiH3])/C=C/CO	409 ± 3	94 ± 3  (loss of formaldehyde)

Start: O=C=C=C(Br)NO
O=C=C/C(Br)=[NH+]\[O-]	47 ± 2	-26 ± 2  ([1,4] hydrogen shift)
Br.O=C=C=C=NO	157 ± 2	91 ± 2  (loss of hydrogen bromide)
O=C=C/C(Br)=N/O	171 ± 2	-77 ± 2  ([1,3] hydrogen shift)
[O-]/[NH+]=C(/Br)C#CO	183 ± 2	117 ± 2  ([1,6] hydrogen shift)

Start: O=C(Br)/C=C/CO
O=C=CC(Br)CO	155 ± 2	35 ± 2  ([1,3] shift of a group)
Br.O=C=C=CCO	198 ± 2	179 ± 2  (loss of hydrogen bromide)
O/C(Br)=C\C1CO1	250 ± 2	115 ± 2
O=C(Br)[C@@H]1C[C@H]1O	254 ± 2	20 ± 2
O=C(Br)CC1CO1	277 ± 2	52 ± 2
OCC=C=C(O)Br	332 ± 2	153 ± 2  ([1,3] hydrogen shift)
C=CC(=O)Br.C=O	406 ± 2	87 ± 2  (loss of formaldehyde)

Start: C=C[C@@]1(C)N[C@@]1(C)N
C/C=C(/C)NC(C)=N	157 ± 2	-90 ± 2
C=CC(C)(N)C(C)=N	247 ± 2	-52 ± 2
CC(=N)/C(C)=C\CN	256 ± 2	-52 ± 2
C[C@]12NCC[C@@]1(C)N2	309 ± 9	-38 ± 2

Start: CCC(OC#N)SC
C/C=C/SC.N=C=O	106 ± 2	-33 ± 2  (loss of isocyanic acid)
CCC=O.CSC#N	236 ± 2	7 ± 2
CCC=S.COC#N	346 ± 2	108 ± 2
CCC1OC(=N)CS1	348 ± 2	-80 ± 2